Calculated reaction path (electronic energies, gas phase; ±0.7 kcal/mol)

C[C@H]1CC(=N)[C@@H]1Br → C[C@H]1C[C@@H]1C(=N)Br

Start (Å)
C 0.5 1.4 -1.2
C -0.2 0.6 -0.1
C -1.0 -0.7 -0.5
C -0.4 -1.3 0.8
N -0.9 -2.2 1.6
C 0.7 -0.2 0.8
Br 1.2 0.5 2.6
H -0.2 1.9 -1.8
H 1.1 0.8 -1.8
H 1.1 2.2 -0.7
H -0.9 1.3 0.5
H -2.1 -0.6 -0.6
H -0.5 -1.1 -1.4
H -0.3 -2.2 2.4
H 1.6 -0.6 0.3

Saddle point (Å), 58.7 kcal/mol above the start
C 0.5 1.5 -1.1
C -0.3 0.6 -0.3
C -0.9 -0.7 -0.8
C -0.3 -1.3 1.2
N -0.9 -2.0 1.9
C 0.4 -0.4 0.5
Br 1.7 0.5 2.5
H -0.1 2.1 -1.8
H 1.2 0.9 -1.8
H 1.1 2.1 -0.5
H -1.0 1.1 0.3
H -1.9 -1.0 -0.6
H -0.4 -1.1 -1.7
H -0.8 -1.9 2.9
H 1.4 -0.8 0.1

Product (Å), -0.8 kcal/mol from the start
C 0.4 1.5 -1.3
C -0.4 0.6 -0.4
C -0.6 -0.9 -0.8
C 0.1 -0.9 1.7
N -1.1 -1.0 2.1
C 0.4 -0.5 0.3
Br 1.6 -0.9 2.8
H -0.3 2.0 -2.0
H 1.1 1.0 -1.9
H 0.9 2.3 -0.8
H -1.1 1.0 0.2
H -1.5 -1.3 -0.4
H -0.2 -1.2 -1.7
H -1.1 -1.2 3.1
H 1.5 -0.6 0.0

Bond lengths, start to saddle to product (Å; atoms in order): C3-C4 1.52, 2.18, 2.56; C6-Br7 1.92, 2.56, 2.86; C3-C6 2.15, 1.89, 1.51; C4-Br7 2.96, 3.03, 1.94


CC[C@@](C=O)(OC)N1C[C@H]1N → CCC(C=O)(NCC=N)OC

Start (Å)
C -2.5 -0.3 -0.6
C -1.5 -0.6 0.5
C -0.2 0.2 0.3
C -0.3 1.7 0.6
O -1.2 2.1 1.2
O 0.8 -0.2 1.3
C 0.4 -0.3 2.6
N 0.4 0.0 -1.0
C 1.1 -1.2 -1.4
C 1.8 0.1 -1.2
N 2.3 0.7 -2.4
H -2.7 0.8 -0.7
H -2.1 -0.6 -1.6
H -3.4 -0.9 -0.5
H -1.9 -0.4 1.4
H -1.2 -1.7 0.4
H 0.5 2.3 0.2
H 1.3 -0.4 3.2
H -0.1 0.6 2.9
H -0.2 -1.2 2.8
H 0.8 -1.6 -2.3
H 1.2 -1.9 -0.6
H 2.4 0.2 -0.4
H 2.5 1.7 -2.2
H 1.7 0.7 -3.1

Saddle point (Å), 38.0 kcal/mol above the start
C -2.6 -0.7 -0.4
C -1.4 -0.6 0.5
C -0.4 0.4 -0.1
C -0.8 1.8 0.1
O -1.6 2.2 0.9
O 0.8 0.4 0.8
C 0.6 0.4 2.3
N 0.1 0.3 -1.4
C 0.8 -1.0 -1.5
C 2.1 -0.7 -0.9
N 2.8 0.3 -1.4
H -3.1 0.3 -0.5
H -2.3 -1.0 -1.4
H -3.3 -1.4 -0.0
H -1.7 -0.3 1.5
H -0.9 -1.6 0.6
H -0.3 2.5 -0.6
H 1.6 0.5 2.7
H -0.1 1.1 2.5
H 0.2 -0.6 2.6
H 0.9 -1.2 -2.6
H 0.4 -1.9 -1.1
H 2.5 -1.2 -0.1
H 3.6 0.6 -1.0
H 2.3 0.9 -2.0

Product (Å), -13.1 kcal/mol from the start
C -2.2 -0.6 -1.0
C -1.4 -0.5 0.3
C -0.3 0.5 0.3
C -0.8 1.9 0.2
O -1.9 2.3 0.5
O 0.5 0.4 1.5
C -0.2 0.5 2.7
N 0.6 0.3 -0.9
C 1.2 -1.0 -0.9
C 2.6 -0.9 -1.6
N 3.1 0.2 -1.9
H -2.6 0.4 -1.2
H -1.6 -0.9 -1.8
H -3.0 -1.3 -0.9
H -2.1 -0.3 1.1
H -1.0 -1.5 0.6
H -0.0 2.6 -0.2
H 0.6 0.7 3.5
H -0.9 1.3 2.7
H -0.7 -0.5 2.9
H 0.6 -1.7 -1.5
H 1.4 -1.4 0.1
H 3.1 -1.9 -1.8
H 4.0 0.1 -2.3
H 1.3 1.0 -0.9

Bond lengths, start to saddle to product (Å; atoms in order): N8-C10 1.47, 2.29, 2.43; N11-H25 1.01, 1.01, 2.18; N8-H25 2.58, 2.42, 1.01